Computed reactions, easiest found (electronic energies, gas phase; closed-shell steps only; from a machine-learned potential)

product, reaction energy, barrier (kcal/mol)

Reactions of CN1C(=O)C[C@H]2O[C@H]2C1=O
CN1C(=O)C=CC(O)C1=O	-14 ± 1	59 ± 1
CN1C(=O)CCC(=O)C1=O	-18 ± 1	69 ± 2
CN1C(=O)CC2OC2=C1O	+65 ± 1	73 ± 1  ([1,3] hydrogen shift)
C/N=C(\O)[C@@H]1O[C@@H]1C=C=O	+50 ± 1	91 ± 1